Computed reactions, easiest found (gas phase, no zero-point energy; relative to separate molecules; ±0.8 kcal/mol)

{"reactant": "C/C=N/CCO.ClC(Br)=C1CC1", "reactions_kcal_mol": [{"product": "C=CN(CCO)C(Cl)(Br)C1CC1", "reaction_energy": -24.3, "barrier": 38.7, "type": "addition"}, {"product": "C/C=N/CCOC1(C(Cl)Br)CC1", "reaction_energy": -24.9, "barrier": 47.4, "type": "addition"}, {"product": "C/C=N/CCOC(Cl)(Br)C1CC1", "reaction_energy": -30.5, "barrier": 55.2, "type": "addition"}]}